Computed reactions and their energies (electronic energies, gas phase; reactants and products apart; closed-shell steps only)

reaction, reaction energy (kJ/mol)
CC1=CC(NN)C1=C=O>>CC(=C=C=O)/C=C/NN  -20 ± 3
CC1=CC(NN)C1=C=O>>CC1=C2C(=O)NNC2C1  -71 ± 3
CC1=CC(NN)C1=C=O>>CC1=CC2NNC(O)=C12  +36 ± 3
CC1=CC(NN)C1=C=O>>CC1=CC=C1C(=O)NN  +40 ± 3
CC1=CC(NN)C1=C=O>>CC1C=CC1=C=O.N=N  +96 ± 3
C/C=N/C(C)C(=O)CN>>C[C@H]1NCC(=O)[C@@H](C)N1  -37 ± 3
C/C=N/C(C)C(=O)CN>>CC1=N[C@H](C)O[C@@H]1CN  -30 ± 3
C=COC(C)C(=O)CCl>>C=CC(=O)CCl.CC=O  +30 ± 3
C=COC(C)C(=O)CCl>>C/C=C(\CCl)OCC=O  +20 ± 3
C=COC(C)C(=O)CCl>>CC1OCCO/C1=C\Cl  +12 ± 3
C=COC(C)C(=O)CCl>>CC1OCCO/C1=C/Cl  +18 ± 3
C=COC(C)C(=O)CCl>>CC1=C(CCl)OC(C)O1  -36 ± 3
C=COC(C)C(=O)CCl>>C=COC(C)/C(O)=C\Cl  +42 ± 3
C=COC(C)C(=O)CCl>>CC1=C(CCl)OCCO1  -16 ± 3
CCCSC/N=C(\C)F>>C=NC(C)F.CCC=S  +108 ± 3
CCCSC/N=C(\C)F>>C=NC(=C)F.CCCS  +122 ± 3
CCCSC/N=C(\C)F>>CC[C@H]1SCN[C@@]1(C)F  -57 ± 3
CCCSC/N=C(\C)F>>C=NC(C)(F)CC.C=S  +114 ± 3
C=CC(C)=S.CC(N)=C=C=S>>CC(=N)C(=C=S)C/C=C(/C)S  -113 ± 3
C=CC(C)=S.CC(N)=C=C=S>>CC(=S)[C@H]1C[C@](C)(N)C#CS1  +49 ± 3
CC[C@H](B(O)S)[C@@](N)(O)NN>>CCC(B(O)S)C(N)=O.NN  -12 ± 3
CC[C@H](B(O)S)[C@@](N)(O)NN>>CCC(B(O)[S-])C(=[NH2+])O.NN  +85 ± 3
CC[C@H](B(O)S)[C@@](N)(O)NN>>CCC(C(=N)O)[B-](O)(S)[NH2+]N  -34 ± 3
CC[C@H](B(O)S)[C@@](N)(O)NN>>CCCC(N)(NN)OB(O)S  -123 ± 3
C[C@]1(F)OC[C@H]1CF>>C=C1OCC1CF.F  +90 ± 2
C[C@]1(F)OC[C@H]1CF>>C=CCF.CC(=O)F  -8 ± 2
C[C@]1(F)OC[C@H]1CF>>C=C1COC1(C)F.F  +65 ± 2
C[C@]1(F)OC[C@H]1CF>>C/C(F)=C/CF.C=O  +87 ± 2
C[C@]1(F)OC[C@H]1CF>>C=C(F)C(CO)CF  +16 ± 2
C[C@]1(F)OC[C@H]1CF>>C[C@]1(F)OCC[C@H]1F  -77 ± 2
CN1[C@@]2(C#N)C[C@@]12C>>C=C(C#N)/C(C)=N\C  -164 ± 2
CN1[C@@]2(C#N)C[C@@]12C>>C=NC1(C)CC1=C=N  +11 ± 2
CN1[C@@]2(C#N)C[C@@]12C>>C=C1C[C-](C#N)[NH+]1C  +72 ± 2
CCN=C=C=C(CO)C[SiH3]>>C=C.N#C/C=C(\CO)C[SiH3]  -68 ± 3
CCN=C=C=C(CO)C[SiH3]>>C=O.CC/N=C/C#CC[SiH3]  +56 ± 3
CCN=C=C=C(CO)C[SiH3]>>C=C(C#CN([SiH3])CC)CO  -50 ± 3
CCN=C=C=C(CO)C[SiH3]>>C/C=N\[C]/C=C(\CO)C[SiH3]  +22 ± 3
CCN=C=C=C(CO)C[SiH3]>>CCN=C=C=C(C)CO[SiH3]  -89 ± 3
O=C(O)CSCCl>>OC(O)=CSCCl  +76 ± 2
O=C(O)CSCCl>>O.O=C=CSCCl  +149 ± 2
O=C(O)CSCCl>>O=C(O)CCSCl  -7 ± 2
O=C(O)CSCCl>>CSCCl.O=C=O  -28 ± 2
C=C=C1N=C=CC=C1C>>C=C=C=C(C)/C=C\C#N  -138 ± 9
C=C=C1N=C=CC=C1C>>C=CC1=N[C]C=CC1=C  -44 ± 9
C=C=C1N=C=CC=C1C>>C=C=c1[nH+][c-]ccc1=C  -17 ± 9
C=C=C1N=C=CC=C1C>>C=CC1=C(C)C=C=C=N1  -46 ± 9
C=CN(CCBr)/N=C/CC>>C/C=N\N=C\CC.C=CBr  +61 ± 3
C=CN(CCBr)/N=C/CC>>C=C/N=N/CCC.C=CBr  +101 ± 3
C=CN(CCBr)/N=C/CC>>C=CNCCBr.CCC#N  -75 ± 3
C=CN(CCBr)/N=C/CC>>Br.C=CN(C=C)/N=C/CC  +76 ± 3
C=CN(CCBr)/N=C/CC>>C=CN(CCBr)N/C=C\C  +29 ± 3
C=CN(CCBr)/N=C/CC>>C#C.CCC/N=N/CCBr  +160 ± 3